Loss of hydrogen fluoride, calculated barrier and reaction energy (gas phase, electronic energies; products apart, ions in contact; closed-shell steps only; ±3 kJ/mol)

barrier, reaction energy in kJ/mol
- C=C(F)C(N)C1(C)CC1 → C=CC(=N)C1(C)CC1.F: 356, 24
- [OH+]=CCC(F)F → F.[OH+]=C/C=C\F: 198, 8
- C=CC(F)(CC)OCC → C=C=C(CC)OCC.F: 238, 130
- CC(=O)OC(CO)C(F)F → CC(=O)O/C(=C\F)CO.F: 306, 92
- C=NN(C)[C@@](C)(F)[C@H](C)SC → C=NN(C)/C(C)=C(/C)SC.F: 207, 66
- CC1(F)C=CC=NC1 → C=C1C=CC=NC1.F: 227, 53